Calculated start, saddle point and product (electronic energies, gas phase; from a machine-learned potential, ±0.6 kcal/mol)

C[C@@H]1CO[C@H]2[C@H](N)[C@H]2N1 → C[C@@H]1CO[C@@H](CN)C=N1

Reactant (Å):
C 0.11 1.12 -2.57
C 0.00 0.80 -1.10
C 1.31 1.06 -0.38
O 1.16 0.89 1.02
C 0.75 -0.41 1.35
C -0.70 -0.62 1.66
N -1.01 -1.60 2.67
C -0.10 -1.16 0.38
N -0.33 -0.61 -0.93
H 0.91 0.54 -3.03
H 0.30 2.18 -2.74
H -0.82 0.86 -3.09
H -0.75 1.46 -0.63
H 1.63 2.09 -0.53
H 2.08 0.38 -0.77
H 1.47 -0.96 1.93
H -1.31 0.27 1.56
H -1.92 -2.02 2.51
H -1.02 -1.18 3.59
H 0.04 -2.23 0.38
H -1.28 -0.78 -1.22

Transition state (Å), 58.5 kcal/mol above it:
C 0.46 1.09 -2.51
C 0.07 0.82 -1.07
C 1.29 0.91 -0.15
O 1.03 0.38 1.13
C 0.44 -0.92 1.05
C -1.07 -0.80 1.46
N -1.28 -0.46 2.76
C 0.26 -1.42 -0.31
N -0.55 -0.54 -0.98
H 1.18 0.34 -2.85
H 0.92 2.08 -2.60
H -0.41 1.04 -3.15
H -0.68 1.54 -0.75
H 1.59 1.95 -0.01
H 2.12 0.37 -0.61
H 0.96 -1.56 1.76
H -1.68 -1.65 1.13
H -2.17 -0.65 3.20
H -0.80 0.36 3.10
H 0.13 -2.49 -0.48
H -1.28 -0.32 -0.06

Product (Å), at -18.1 kcal/mol:
C 0.96 1.05 -2.78
C 0.15 0.82 -1.52
C 1.00 0.99 -0.27
O 0.26 0.62 0.88
C -0.06 -0.76 0.85
C -1.13 -1.00 1.89
N -0.59 -0.67 3.20
C -0.52 -1.19 -0.52
N -0.47 -0.51 -1.59
H 1.78 0.33 -2.84
H 1.38 2.05 -2.79
H 0.33 0.91 -3.66
H -0.67 1.54 -1.48
H 1.30 2.02 -0.14
H 1.90 0.37 -0.35
H 0.83 -1.35 1.12
H -1.40 -2.05 1.88
H -1.29 -0.78 3.92
H -0.31 0.31 3.21
H -0.95 -2.19 -0.58
H -2.01 -0.41 1.61

Changing bonds at start, saddle and product (Å; atoms numbered as listed): C6–C8 1.51, 2.30, 2.49; N9–H21 1.01, 1.19, 3.55; C6–H21 2.95, 1.61, 1.10


COC(N)=C=CCCl → C/C(=C\CCl)C(N)=O ([1,3] shift of a group)

Reactant (Å):
C -0.62 1.25 1.75
O -0.17 -0.06 2.09
C 0.34 -0.77 1.06
N 0.78 -2.02 1.51
C 0.42 -0.33 -0.19
C 0.67 0.15 -1.38
C -0.33 0.14 -2.49
Cl -0.73 1.82 -2.98
H -1.03 1.67 2.66
H -1.38 1.20 0.97
H 0.22 1.86 1.40
H 0.13 -2.42 2.17
H 0.97 -2.65 0.75
H 1.62 0.61 -1.61
H 0.06 -0.34 -3.38
H -1.26 -0.33 -2.18

Transition state (Å), 52.2 kcal/mol above it:
C -1.51 1.02 1.25
O -0.16 -0.09 2.21
C 0.34 -0.72 1.25
N 1.29 -1.65 1.47
C -0.19 -0.41 -0.03
C 0.56 -0.15 -1.11
C -0.05 0.32 -2.38
Cl 0.32 2.07 -2.65
H -1.51 1.49 2.22
H -2.35 0.38 1.05
H -1.23 1.67 0.44
H 1.56 -1.89 2.40
H 1.72 -2.11 0.69
H 1.65 -0.20 -1.09
H 0.35 -0.19 -3.25
H -1.13 0.24 -2.35

Product (Å), at -50.4 kcal/mol:
C -1.65 0.39 0.49
O 0.00 -0.25 2.69
C 0.40 -0.58 1.58
N 1.43 -1.45 1.42
C -0.22 -0.02 0.33
C 0.54 0.15 -0.76
C 0.07 0.72 -2.05
Cl 0.86 2.32 -2.33
H -1.75 0.94 1.42
H -2.29 -0.49 0.58
H -2.00 1.00 -0.33
H 1.78 -1.89 2.25
H 1.57 -1.92 0.54
H 1.59 -0.11 -0.73
H 0.36 0.10 -2.89
H -1.00 0.89 -2.08

Bond lengths, start to saddle to product (Å; atoms in order): C1–O2 1.42, 1.99, 2.82; C1–C5 2.70, 2.33, 1.50